Computed reactions and their energies (electronic energies, gas phase; relative to the pair in contact; products in contact; ±1.3 kJ/mol)

C=C=CC=O.C=C[O-]

| product | reaction energy (kJ/mol) |
|---|---|
| C#C/C=C/[O-].C=CO | -20 |
| C#C[CH2-].C=COC=O | 106 |